Computed activation energies (gas phase, no zero-point energy; relative to separate molecules; from a machine-learned potential)

**C=P.CF**

| product | barrier (kcal/mol) | kind |
|---|---|---|
| CPCF | 48 ± 1 | addition |
| CCPF | 54 ± 1 |  |
| FCCP | 60 ± 1 | addition |


**C=P.CC(=O)OCF**

| product | barrier (kcal/mol) | kind |
|---|---|---|
| C=C(OCF)OPC | 30 ± 1 | addition |
| CC(=O)CPOCF | 37 ± 1 |  |
| C=POC(C)OCF | 45 ± 1 | addition |
| C=PC(C)(O)OCF | 50 ± 1 | addition |
| CC(=O)OPCCF | 57 ± 1 |  |


**C=P.FCc1ccc(Cl)cc1**

| product | barrier (kcal/mol) | kind |
|---|---|---|
| FCC1=C[C@@H]2PC[C@H]1C=C2Cl | 17 ± 1 | [4+2] cycloaddition |
| CPC1C=C(Cl)C=C/C1=C/F | 28 ± 1 | addition |
| F/C=C1\C=CC(Cl)=CC1CP | 32 ± 1 | addition |
| C=C1C=CC(Cl)=CC1CPF | 56 ± 2 |  |


**CC(=O)CCF.P**

| product | barrier (kcal/mol) | kind |
|---|---|---|
| CC(O)(P)CCF | 47 ± 1 | addition |
| CC(CCF)OP | 64 ± 1 | addition |
| CC(=O)CCP.F | 78 ± 2 |  |
| C.O=C(P)CCF | 78 ± 1 |  |